[1,6] hydrogen shift: 6 computed examples (gas phase, electronic energies; closed-shell steps only)

(barrier, reaction energy; kcal/mol)
N#CCCC=[OH+] → [NH+]#CCCC=O: 13.1 ± 0.4, -9.6 ± 0.5
CC1=CC=CP(C)C1 → CC1C=CC=P(C)=C1: 68.5 ± 2.1, 40.1 ± 0.6
C=C(N=O)C1CN1C → C=C([N-]O)C1C[N+]1=C: 58.0 ± 2.1, 41.2 ± 2.1
O=[N+]([O-])CC(=[OH+])CCO → [O-]N(O)CC(=[OH+])CC=[OH+]: 64.5 ± 2.1, 45.8 ± 2.1
C=C1CN1/C(C)=C\O → CC1=[N+](/C(C)=C\[O-])C1: 29.1 ± 0.6, 12.3 ± 0.6
CCC(OC(C)=O)[N+](=O)[O-] → C=C([O-])OC(CC)[N+](=O)O: 68.2 ± 2.1, 60.5 ± 2.1